Isomers, calculated energies in kcal/mol (gas phase, electronic energies; best shapes found; ±0.6 kcal/mol)

FC#Cc1ccc[nH]1  0
FC#CC1=NCC=C1  16
FC#CC1=NC=CC1  17
C=C1CN=C1C#CF  45
FC#C[C@@]12C[C@@H]1C=N2  65

---

C=C(/C=C/SC)C1CC1  0
C=CCC1=CC(SC)C1  5
CSC1C=C(C2CC2)C1  9

---

CC(CCP)CS[SiH2]N  0
CC(CS)CCP[SiH2]N  12
C[C@@H](CS)[C@@H](C)[SiH2]NP  16
C[C@@H](CS)[C@@H](CP)[SiH2]N  20

---

CC1(N)NCNN1  0
CC(=N)NCNN  3
C=C(N)NCNN  14
C=C([NH-])[NH2+]CNN  52
C=C([NH3+])[N-]CNN  55

---

C#C/C=C\C(=C)CC  0
C#CC1C=C(CC)C1  10
C#CC(C)C=C=CC  16
C#C[C@H]1[C@@H]2[C@H](CC)[C@H]12  33

---

C=C(/C=C/OC(C)=O)SC  0
CSC1=CC(OC(C)=O)C1  4
CSC1(OC(C)=O)C=CC1  11
C=C1O[C@H]2C[C@](SC)(C2)O1  26
CSC1=C[C@@H]2O[C@](C)(O)[C@H]12  29
C=C(O)OC1C=C(SC)C1  30